Partners for C=CCC1=CC(=O)C=CC1=O: lowest calculated barriers found (gas phase, no zero-point energy; relative to separate molecules; ±4 kJ/mol)

| partner | products | barrier (kJ/mol) | reaction energy (kJ/mol) |
|---|---|---|---|
| isoprene | C=CC[C@]12CC(C)=CC[C@H]1C(=O)C=CC2=O | 71 | -157 |
| hydrogen bromide | CC(Br)CC1=CC(=O)C=CC1=O | 125 | -102 |
| ozone | C=CC[C@]12OOO[C@H]1C(=O)C=CC2=O | 19 | -183 |
| phosphaethene | C=C/C=C1/C(=O)C=CC(=O)C1PC | 63 | -131 |
| methylborane | C=CC[C@H]1C(=O)C=CC(=O)[C@@H]1BC | 0 | -114 |